[4+2] cycloaddition, calculated (electronic energies, gas phase; relative to separate molecules; from a machine-learned potential, ±0.04 eV)

(reaction energy, barrier; eV)
C#C/C(Br)=C\C.CCOC1C=N1 → CCO[C@@H]1[C@@H]2C=C=C(Br)[C@H](C)N12: -0.58, 1.23
C=CC#CN=N.NC(=O)C(=O)O → N=NC1=C=CCOC1(N)C(=O)O: 0.75, 1.97
C=CC#CN=N.NC(=O)C(=O)O → N=NC1=C=CCC(N)(C(=O)O)O1: 0.46, 1.92
C#C/C(Br)=C\C.CCOC1C=N1 → CCO[C@@H]1[C@H]2[C@H](C)C(Br)=C=CN21: -1.06, 1.02
C#C/C(Br)=C\C.CCOC1C=N1 → CCO[C@@H]1[C@H]2[C@@H](C)C(Br)=C=CN21: -0.98, 1.12
C=CC#CN=N.NC(=O)C(=O)O → C=CC1=C=NNC(N)(C(=O)O)O1: 0.50, 1.80